Calculated reaction energies (gas phase, no zero-point energy; products apart; closed-shell steps only; machine-learned potential, ±3 kJ/mol)

# CC(C)CON1CC1C

| product | reaction energy (kJ/mol) |
|---|---|
| C=CCNOCC(C)C | -24 |
| CC(C)CO.CC1C=N1 | -21 |

* * *

# N#CC(O)(C=O)OCF

| product | reaction energy (kJ/mol) |
|---|---|
| N#CC(=O)C=O.OCF | 74 |
| N=C=C(O)C=O.O=CF | 67 |
| N#C/C(O)=C/O.O=CF | -3 |
| C#N.O=CC(=O)OCF | 14 |